Lowest calculated barriers found (electronic energies, gas phase; products apart; machine-learned potential)

C=C(O)CC(/N=N/N)OC

| product | barrier (kJ/mol) | reaction energy (kJ/mol) |
|---|---|---|
| C=C(O)CC(NN=N)OC | 180 ± 3 | 8 ± 3 |
| C=C(O)C/C(=N\NN)OC | 292 ± 3 | 10 ± 3 |
| COC1=NN(N)CC(O)C1 | 329 ± 3 | -47 ± 3 |


CC1=C(F)N=NC(C)C1

| product | barrier (kJ/mol) | reaction energy (kJ/mol) |
|---|---|---|
| C=C(C)/C(F)=N\N=C\C | 157 ± 3 | 17 ± 3 |
| CC1=NN=C(F)C(C)C1 | 162 ± 3 | -54 ± 3 |
| CC1=CC(C)NN=C1F | 171 ± 3 | -42 ± 3 |
| C=C(C)/C(F)=N\N=C/C | 174 ± 3 | 23 ± 3 |
| C=C1CC(C)NN=C1F | 230 ± 3 | -44 ± 3 |
| CC1(C)CC=NN=C1F | 242 ± 3 | -37 ± 3 |


CCC=C=NC(C)CC

| product | barrier (kJ/mol) | reaction energy (kJ/mol) |
|---|---|---|
| C=CCC.CCCC#N | 163 ± 3 | -19 ± 3 |
| C/C=N/C=C\CC.C=C | 229 ± 3 | 75 ± 3 |


C#C[C@@H]1C[C@@H]1PC

| product | barrier (kJ/mol) | reaction energy (kJ/mol) |
|---|---|---|
| C=C=CC/C=P\C | 115 ± 2 | -23 ± 2 |
| C=C=CC/C=P/C | 120 ± 2 | -27 ± 2 |
| C/P=C/CC1C=C1 | 247 ± 9 | 63 ± 2 |
| C#CC(C)/C=P/C | 297 ± 9 | -22 ± 2 |